Calculated relative energies of isomers, eV (gas phase, no zero-point energy; best shapes found; ±0.02 eV)

| isomer | energy |
|---|---|
| N#CC/C=C(\[O-])Br | 0.00 |
| N#CC/C([O-])=C/Br | 0.67 |
| N=C1CC([O-])=C1Br | 0.91 |